Computed reactions and their energies (electronic energies, gas phase; reactants and products apart; closed-shell steps only; from a machine-learned potential)

reaction, reaction energy (kJ/mol)
OOc1ccccn1 -> OOC1=NC=C=CC1 | 299 ± 2
CCc1cccnc1OC(F)(F)F -> C/C=C1/C=CC=NC1=O.FC(F)F | 151 ± 4
OCCc1ncccc1-c1ccc(F)cc1 -> C=O.Cc1ncccc1-c1ccc(F)cc1 | 92 ± 5
CC(=O)O.Fc1ccc(C2=CCC2)cc1 -> CC(=O)O[C@@H]1CC[C@H]1c1ccc(F)cc1 | -70 ± 4
C1=CCC=C1.O=CC1=CCC1 -> O=C[C@@]12CC[C@@H]1[C@@H]1C=C[C@H]2C1 | -124 ± 2
C1=CCC=C1.O=CC1=CCC1 -> O=C[C@@]12CC[C@@H]1[C@H]1C=C[C@@H]2C1 | -135 ± 2
C1=CCC=C1.O=CC1=CCC1 -> C1=C[C@@H]2[C@@H]3CCC3=CO[C@@H]2C1 | -83 ± 2
C1=CCC=C1.O=CC1=CCC1 -> OC(C1=CCC1)C1C=CC=C1 | -50 ± 2
C1=CCC=C1.O=CC1=CCC1 -> O=C(C1=CCC1)C1C=CCC1 | -106 ± 2
NC1NSC1=C=O -> N=CN.O=C=C=S | 59 ± 9
NC1NSC1=C=O -> N/C=[NH+]\SC#C[O-] | 21 ± 2
NC1NSC1=C=O -> N=CC(=C=O)SN | -90 ± 2